Lowest calculated barriers found (gas phase, no zero-point energy; reactants and products apart; closed-shell steps only)

From C=P.CC(=O)c1ccco1

| product | barrier (kcal/mol) | reaction energy (kcal/mol) | kind |
|---|---|---|---|
| CC(=O)[C@@]12C=C[C@@H](CP1)O2 | 8 ± 1 | -18 ± 1 | [4+2] cycloaddition |
| CC1=C2OC=CC2CPO1 | 18 ± 1 | -22 ± 1 | [4+2] cycloaddition |
| C=C(OPC)c1ccco1 | 25 ± 1 | -22 ± 1 | addition |
| C=PC1C=CO/C1=C(\C)O | 37 ± 1 | 3 ± 1 | addition |
| C=P[C@@H]1C=C[C@@H](C(C)=O)O1 | 39 ± 1 | -2 ± 1 | addition |

From C=C=C(S)OC.C[Si@@H]1N[C@H]1F

| product | barrier (kcal/mol) | reaction energy (kcal/mol) | kind |
|---|---|---|---|
| C=C=C(OC)S[SiH](C)NCF | 19 ± 1 | -68 ± 1 |  |

From CC1=NC(=O)C(NN)S1

| product | barrier (kcal/mol) | reaction energy (kcal/mol) | kind |
|---|---|---|---|
| Cc1nc(O)cs1.N=N | 37 ± 1 | 18 ± 1 |  |
| C/C(S)=N/C(=O)/C=N/N | 38 ± 1 | 11 ± 1 |  |
| Cc1nc(O)c(NN)s1 | 47 ± 1 | 3 ± 1 |  |
| C[C@@]12NN[C@@H](S1)C(=O)N2 | 50 ± 1 | -2 ± 1 |  |
| C/C(=N/C(N)=O)SC=N | 58 ± 1 | -16 ± 1 |  |
| CC(N)(N=C=O)SC=N | 59 ± 1 | -10 ± 1 |  |

From N#CCC=O.NN

| product | barrier (kcal/mol) | reaction energy (kcal/mol) | kind |
|---|---|---|---|
| N#CCC(O)NN | 22 ± 1 | -21 ± 1 | addition |
| N=C(CC=O)NN | 48 ± 1 | -18 ± 1 | addition |

From C=CC(=C)C.FC(F)(F)Oc1ccco1

| product | barrier (kcal/mol) | reaction energy (kcal/mol) | kind |
|---|---|---|---|
| CC1=CC[C@@H]2OC(OC(F)(F)F)=C[C@@H]2C1 | 28 ± 1 | -30 ± 1 | [4+2] cycloaddition |

From P.c1ccoc1

| product | barrier (kcal/mol) | reaction energy (kcal/mol) | kind |
|---|---|---|---|
| PC1C=CCO1 | 43 ± 1 | -2 ± 1 | addition |
| PC1C=COC1 | 48 ± 2 | -5 ± 1 | addition |
| PC1CC=CO1 | 54 ± 1 | -5 ± 1 | addition |

From C=C1CC[C@@](C)(S)[C@@H]1C

| product | barrier (kcal/mol) | reaction energy (kcal/mol) | kind |
|---|---|---|---|
| C/C=C(/C)CCC(C)=S | 49 ± 1 | 12 ± 1 |  |
| C[C@H]1[C@@]2(C)CC[C@]1(C)S2 | 52 ± 2 | -1 ± 1 |  |
| C=C1CC=C(C)C1C.S | 65 ± 1 | 19 ± 1 | loss of hydrogen sulfide |
| C=C(CC)C(C)C(C)=S | 74 ± 1 | 13 ± 1 |  |
| C.C=C1CCC(=S)C1C | 90 ± 2 | 16 ± 1 | loss of methane |

From C=Cc1ccco1.F

| product | barrier (kcal/mol) | reaction energy (kcal/mol) | kind |
|---|---|---|---|
| CC(F)c1ccco1 | 46 ± 1 | -11 ± 1 | addition |
| C=CC1=CCC(F)O1 | 49 ± 1 | -3 ± 1 | addition |
| C=CC1(F)CC=CO1 | 49 ± 1 | 2 ± 1 | addition |
| C=CC1=CC(F)CO1 | 49 ± 1 | 3 ± 1 | addition |
| C/C=C1/OC=CC1F | 50 ± 1 | 6 ± 1 | addition |
| C=CC1(F)C=CCO1 | 50 ± 1 | 5 ± 1 | addition |
| FCCc1ccco1 | 52 ± 1 | -10 ± 1 | addition |

From C=CC(C)CC/C=C/C

| product | barrier (kcal/mol) | reaction energy (kcal/mol) | kind |
|---|---|---|---|
| C[C@@H]1[C@H](C)C=CC[C@H]1C | 53 ± 2 | -22 ± 1 |  |

From O=CS.c1cc[nH]c1

| product | barrier (kcal/mol) | reaction energy (kcal/mol) | kind |
|---|---|---|---|
| S=COC1CC=CN1 | 27 ± 1 | 5 ± 1 | addition |
| O=CSC1C=CCN1 | 27 ± 1 | 3 ± 1 | addition |
| O[C@@H](S)[C@@H]1C=CN=C1 | 46 ± 1 | 8 ± 1 | addition |
| O=C(S)C1C=CCN1 | 48 ± 1 | -3 ± 1 | addition |

From CC(=N)OCSNN

| product | barrier (kcal/mol) | reaction energy (kcal/mol) | kind |
|---|---|---|---|
| CC(=N)OCS.N=N | 49 ± 2 | 11 ± 1 |  |
| CC1(N)OCSN1N | 50 ± 1 | -2 ± 1 |  |
| CC(=N)NNSCO | 53 ± 1 | -4 ± 1 |  |

From BO.Cc1ccc(C=O)cc1

| product | barrier (kcal/mol) | reaction energy (kcal/mol) | kind |
|---|---|---|---|
| CC1=CC/C(=C\OBO)C=C1 | 20 ± 1 | -24 ± 1 | addition |
| CC1=CC(BO)C(C=O)=CC1 | 45 ± 1 | -4 ± 1 | addition |
| C[C@H]1C=C[C@@](BO)(C=O)C=C1 | 46 ± 1 | 4 ± 1 | addition |
| CC1=CC(BO)/C(=C\O)C=C1 | 47 ± 1 | 5 ± 1 | addition |
| C[C@]1(BO)C=C[C@H](C=O)C=C1 | 51 ± 1 | 8 ± 1 | addition |
| BOC1CC(C)=CC=C1C=O | 65 ± 1 | 16 ± 1 | addition |
| BOC1CC(C=O)=CC=C1C | 65 ± 1 | 16 ± 1 | addition |
| BOC1(C=O)C=CC(C)=CC1 | 66 ± 1 | 24 ± 1 | addition |